Addition, calculated (electronic energies, gas phase; relative to the pair in contact; closed-shell steps only; machine-learned potential, ±3 kJ/mol)

(reaction energy; kJ/mol)
N#C/C=C/B(O)O.O=N[O-]>>N#C/C=C/[B-](O)(O)ON=O  -10
C=[NH2+].N#C/C=C\c1ccco1>>NC[N+]#C/C=C\c1ccco1  -9
C=C[O-].N#C/C=C/c1ccc(C(F)(F)F)cc1>>C=COC1C=C(/C=C/C#N)[CH-]C=C1C(F)(F)F  +75
N#C/C=C/c1ccncc1.[C-]#N>>N#C/C=C/C1=CC(C#N)[N-]C=C1  +51
C=CC(C)(C)C.C=[N+]([O-])[O-]>>[CH]N([O-])OC(C)C(C)(C)C  +130
CO/C=C/C#N.O=[N+]=O>>C/[O+]=C\C#CN[N+](=O)[O-]  +57